Partners for COCC1=CCC1: lowest computed barriers found (electronic energies, gas phase; relative to separate molecules; machine-learned potential)

barrier and reaction energy in kcal/mol
ozone → COC[C@]12CC[C@H]1OOO2   1.2 ± 0.6   -66.0 ± 0.9
pyridine → COC[C@]12CC[C@H]1[C@@H]1C=C[C@H]2C=N1   27.2 ± 0.9   -12.0 ± 0.9
1,3-butadiene → C=C[C@H](C)[C@@H]1CC=C1COC   36.3 ± 0.5   -22.7 ± 0.4
methyl vinyl ether → COCCC1CC=C1COC   36.1 ± 0.5   -21.1 ± 0.4
hydrogen bromide → COCC1(Br)CCC1   25.7 ± 0.6   -25.7 ± 0.6
furan → COCC1=CC[C@H]1[C@@H]1CC=CO1   39.0 ± 0.5   -9.7 ± 0.5
phosphoric acid → COCC1(OP(=O)(O)O)CCC1   25.4 ± 0.8   -23.2 ± 0.8
formic acid → COCC1(OC=O)CCC1   32.1 ± 0.4   -20.0 ± 0.4
dimethylborane → COC[C@H]1CC[C@@H]1B(C)C   2.9 ± 0.7   -36.1 ± 0.7